Easiest reactions found, calculated (electronic energies, gas phase; closed-shell steps only)

Start: CCN(C)[C@H]1NS[C@@H]1N

| product | barrier (kcal/mol) | reaction energy (kcal/mol) | kind |
|---|---|---|---|
| CCN(C)C(C=N)NS | 33.3 ± 2.1 | -0.4 ± 0.6 |  |
| CC[NH+](C)C1NS[C-]1N | 66.9 ± 0.6 | 58.4 ± 0.6 | [1,3] hydrogen shift |
| CCN(C)[C-]1NSC1[NH3+] | 75.6 ± 0.7 | 75.2 ± 0.7 | [1,3] hydrogen shift |

* * *

Start: CCC1ONCC(N)=C1C

| product | barrier (kcal/mol) | reaction energy (kcal/mol) | kind |
|---|---|---|---|
| CCC(O)/C(C)=C(/N)C=N | 59.8 ± 2.1 | -28.7 ± 0.7 |  |
| CC[C@H]1O[N-]CC(=[NH2+])[C@H]1C | 60.5 ± 0.7 | 54.8 ± 2.1 | hydrogen shift |
| CCC(=O)/C(C)=C(/N)CN | 64.0 ± 2.1 | -41.1 ± 0.7 |  |